Calculated reaction energies (gas phase, electronic energies; products apart; ±0.03 eV)

From C=C=C(COC)OC#CF
→ COCC#CCC(F)=C=O: ΔE -2.06 eV
→ C=CC(=C)OC#CF.C=O: ΔE -0.46 eV